Computed barriers and reaction energies (gas phase, electronic energies; reactants and products apart; closed-shell steps only; from a machine-learned potential)

NC/C(=N/[OH:1])[CH:2](F)[F:3] → NC/C(N=[O:1])=[CH:2]\F.[FH:3] (loss of hydrogen fluoride): broken O1–H4, C2–F3; formed F3–H4; barrier 50.1 ± 0.6 kcal/mol   ΔE = 29.5 ± 0.6 kcal/mol

NC/C(C(F)F)=[N:1]/[OH:2] → NC/C(C(F)F)=[NH+:1]/[O-:2] ([1,2] hydrogen shift): broken O2–H3; formed N1–H3; barrier 61.0 ± 0.6 kcal/mol   ΔE = 7.8 ± 0.6 kcal/mol

FC(F)/C(C[NH2:2])=N\[OH:1] → FC(F)/C(C[NH3+:2])=N\[O-:1] ([1,5] hydrogen shift): broken O1–H3; formed N2–H3; barrier 63.0 ± 0.6 kcal/mol   ΔE = 36.6 ± 0.6 kcal/mol

NC/[C:1](=N/[OH:2])C(F)F → NC[CH:1](N=[O:2])C(F)F ([1,3] hydrogen shift): broken O2–H3; formed C1–H3; barrier 78.3 ± 0.6 kcal/mol   ΔE = 15.5 ± 0.6 kcal/mol

C/C([OH:3])=[C:4](/O)P.NOOC[CH:2]=[NH:1] → CC(=[O:3])[C@@:4](O)(P)[C@@H:2](COON)[NH2:1] (addition): broken O3–H5; formed N1–H5, C2–C4; barrier 17.2 ± 0.8 kcal/mol   ΔE = -33.4 ± 0.8 kcal/mol

COC(=O)/N=[CH:1]/[O:2][CH:3]1C[O:4]1 → COC(=O)/N=[CH:1]/[O:4]C[CH:3]=[O:2] (rearrangement): broken C1–O2, C3–O4; formed C1–O4; barrier 56.7 ± 0.7 kcal/mol   ΔE = -18.4 ± 0.7 kcal/mol

COC(=O)/N=C/O[CH:1]1[CH2:2][O:3]1 → COC(=O)/N=C/O[C:1]([CH3:2])=[O:3] (rearrangement): broken C1–H4, C2–O3; formed C2–H4; barrier 57.6 ± 2.1 kcal/mol   ΔE = -34.1 ± 0.7 kcal/mol

O=[C:3](/N=[CH:4]/OC1CO1)[O:2][CH3:1] → O=[C:3]=N[CH2:4]OC1CO1.[CH2:1]=[O:2] (loss of formaldehyde): broken C1–H5, O2–C3; formed C4–H5; barrier 61.0 ± 0.7 kcal/mol   ΔE = 25.2 ± 0.7 kcal/mol

FC1=C(S)[CH:1](CCl)[NH:2]1 → FC(/C(S)=[CH:1]/CCl)=[NH:2] (ring opening): broken C1–N2; barrier 26.9 ± 0.6 kcal/mol   ΔE = -24.3 ± 0.6 kcal/mol

FC1=C(S)[CH:1](CCl)[NH:2]1 → FC(/C(S)=[CH:1]\CCl)=[NH:2] (ring opening): broken C1–N2; barrier 30.1 ± 0.6 kcal/mol   ΔE = -20.1 ± 0.6 kcal/mol

F[C:1]1=[C:2]([SH:3])C(CCl)N1 → F[C@@:1]12N[C@H](CCl)[C@@H:2]1[S:3]2 (rearrangement): broken S3–H4; formed C1–S3, C2–H4; barrier 44.7 ± 0.6 kcal/mol   ΔE = 0.6 ± 0.6 kcal/mol

FC1=[C:1](S)C([CH2:2][Cl:3])[NH:4]1 → FC1=[N:4][C@@H]2[C@@:1]1(S)[CH2:2]2.[ClH:3] (loss of hydrogen chloride): broken C2–Cl3, N4–H5; formed C1–C2, Cl3–H5; barrier 50.7 ± 0.6 kcal/mol   ΔE = 26.9 ± 0.6 kcal/mol

F[C:1]1=[C:2](S)C(CCl)[NH:3]1 → F[C@H:1]1[C@:2]2(S)[C@H](CCl)[N:3]12 (rearrangement): broken N3–H4; formed C1–H4, C2–N3; barrier 73.3 ± 0.6 kcal/mol   ΔE = 19.5 ± 0.6 kcal/mol

CC/[C:1](C)=C(N)\C(C)=[N:2]\N → CC[C:1]1(C)C(N)=C(C)[N:2]1N (ring closure (ring of 4)): formed C1–N2; barrier 40.0 ± 0.7 kcal/mol   ΔE = 19.7 ± 0.7 kcal/mol

CC/[C:1](C)=C(\C(C)=N\N)[NH2:2] → CC[CH:1](C)C(/C(C)=N/N)=[NH:2] ([1,3] hydrogen shift): broken N2–H3; formed C1–H3; barrier 68.3 ± 0.7 kcal/mol   ΔE = -4.5 ± 0.7 kcal/mol

O/[N:2]=[CH:1]/CCC([CH3:3])=[O:4] → O[NH:2][CH:1]1CCC(=[CH2:3])[O:4]1 (rearrangement): broken C3–H5; formed C1–O4, N2–H5; barrier 51.6 ± 0.6 kcal/mol   ΔE = 12.9 ± 0.6 kcal/mol

C[C:3](C[CH2:1]/C=[N:2]/O)=[O:4] → C[C:3]1([OH:4])C[CH:1]=C[N:2]1O (rearrangement): broken C1–H5; formed N2–C3, O4–H5; barrier 51.8 ± 0.6 kcal/mol   ΔE = 7.4 ± 0.6 kcal/mol

CC(=O)CC/[CH:1]=[N:2]/[OH:3] → CC(=O)CC[C:1]#[N:2].[OH2:3] (loss of water): broken C1–H4, N2–O3; formed O3–H4; barrier 61.8 ± 0.6 kcal/mol   ΔE = -31.7 ± 0.6 kcal/mol

CC([CH2:1]C/C=N/O)=[O:2] → C/C(=[CH:1]/C/C=N/O)[OH:2] ([1,3] hydrogen shift): broken C1–H3; formed O2–H3; barrier 73.2 ± 0.6 kcal/mol   ΔE = 8.7 ± 0.6 kcal/mol

CC(=O)CC/[CH:1]=N/[OH:2] → CC(=O)CC[CH2:1]N=[O:2] ([1,3] hydrogen shift): broken O2–H3; formed C1–H3; barrier 76.2 ± 0.6 kcal/mol   ΔE = 16.2 ± 0.6 kcal/mol

CSC/C(=N/[OH:1])[O:2][C:3](C)=O → CSC/C(=N/[O:1][C:3](C)=O)[OH:2] (rearrangement): broken O1–H4, O2–C3; formed O1–C3, O2–H4; barrier 37.9 ± 0.7 kcal/mol   ΔE = -4.9 ± 0.7 kcal/mol

CSC/[C:1](=N/[OH:2])O[C:3](C)=[O:4] → CSC[C@@:1]1(N=[O:2])O[C@:3]1(C)[OH:4] (rearrangement): broken O2–H5; formed C1–C3, O4–H5; barrier 52.3 ± 0.7 kcal/mol   ΔE = 43.4 ± 0.7 kcal/mol

CC(=O)O/C([CH2:1][S:3][CH3:4])=[N:2]\O → CC(=O)OC(=[CH2:1])[NH:2]O.[S:3]=[CH2:4] (fragmentation): broken C1–S3, C4–H5; formed N2–H5; barrier 53.6 ± 0.7 kcal/mol   ΔE = 42.8 ± 0.7 kcal/mol

C[N:1](SO)[S:2]C(=[S:3])[SH:4] → C1(=[S:4])[S:2][S:3]1.C[NH:1]SO (fragmentation): broken N1–S2, S4–H5; formed N1–H5, S2–S3; barrier 17.7 ± 0.6 kcal/mol   ΔE = 17.0 ± 0.6 kcal/mol

C[N:1](SC(S)=[S:3])[S:2]O → C/[N:1]=[S+]\[C-](S)[S:3][S:2]O ([1,4] shift of a group): broken N1–S2; formed S2–S3; barrier 43.7 ± 0.6 kcal/mol   ΔE = 15.4 ± 0.6 kcal/mol

COc1ccc(/C(=N/[OH:2])[CH2:1][O:3]C(F)(F)F)cc1 → COc1ccc(C(N=[O:2])=[CH2:1])cc1.FC(F)(F)[OH:3] (fragmentation): broken C1–O3, O2–H4; formed O3–H4; barrier 47.1 ± 1.2 kcal/mol   ΔE = 27.4 ± 1.2 kcal/mol

C#C[C:1](C#N)(N=[C:3]=O)[Cl:2] → C#C/[C:1](C#N)=N\[C:3](=O)[Cl:2] ([1,3] shift of a group): broken C1–Cl2; formed Cl2–C3; barrier 36.8 ± 0.7 kcal/mol   ΔE = -0.9 ± 0.6 kcal/mol

N#C[C:2](Cl)(C#[CH:1])[N:3]=C=[O:4] → N#C[C:2](Cl)=C=[CH:1][O:4]C#[N:3] ([3,3] sigmatropic shift): broken C2–N3; formed C1–O4; barrier 45.9 ± 0.6 kcal/mol   ΔE = 19.3 ± 0.6 kcal/mol

N#C[C:2](C#[CH:1])(N=C=O)[Cl:3] → N#C[C:2](=C=[CH:1][Cl:3])N=C=O ([1,3] shift of a group): broken C2–Cl3; formed C1–Cl3; barrier 49.4 ± 2.1 kcal/mol   ΔE = -11.8 ± 0.6 kcal/mol

N#C[C:3](N=C=O)([C:2]#[CH:1])[Cl:4] → N#C[C:3]1(N=C=O)[CH:1]=[C:2]1[Cl:4] (rearrangement): broken C3–Cl4; formed C1–C3, C2–Cl4; barrier 55.0 ± 2.1 kcal/mol   ΔE = 2.5 ± 0.6 kcal/mol

N#[C:4][C:3](Cl)(N=C=O)[C:2]#[CH:1] → N#[C:4][C:2]1=[CH:1][C:3]1(Cl)N=C=O (rearrangement): broken C3–C4; formed C1–C3, C2–C4; barrier 71.6 ± 0.8 kcal/mol   ΔE = -0.7 ± 0.6 kcal/mol

CC(CC(=[CH2:1])[NH2:2])([NH2:3])[CH:4]=[S:5] → C[C@]1(CC([CH3:1])=[NH:2])[NH:3][C@H:4]1[SH:5] (rearrangement): broken N2–H6, N3–H7; formed C1–H7, N3–C4, S5–H6; barrier 44.0 ± 0.7 kcal/mol   ΔE = 9.7 ± 0.6 kcal/mol

C[C:3](C=S)([CH2:2]C(N)=[CH2:1])[NH2:4] → C[C:3](C=S)=[NH:4].NC([CH3:1])=[CH2:2] (fragmentation): broken C2–C3, N4–H5; formed C1–H5; barrier 45.4 ± 0.6 kcal/mol   ΔE = 18.6 ± 0.6 kcal/mol

NC(=[CH2:1])[CH2:2][C:3](N)(C=S)[CH3:4] → NC([CH3:1])=[CH2:2].N[C:3](C=S)=[CH2:4] (fragmentation): broken C2–C3, C4–H5; formed C1–H5; barrier 46.7 ± 0.7 kcal/mol   ΔE = 17.0 ± 0.6 kcal/mol

CC(N)(C=S)CC(=[CH2:1])[NH2:2] → CC(N)(C=S)CC([CH3:1])=[NH:2] ([1,3] hydrogen shift): broken N2–H3; formed C1–H3; barrier 65.7 ± 0.6 kcal/mol   ΔE = -0.8 ± 0.6 kcal/mol

O=CC/[C:1](=N/[OH:2])[F:3] → O=CC[C:1]#[N+][O-:2].[FH:3] (loss of hydrogen fluoride): broken C1–F3, O2–H4; formed F3–H4; barrier 47.4 ± 0.5 kcal/mol   ΔE = 23.6 ± 0.5 kcal/mol

O=C[CH2:1]/C(F)=[N:2]/O → O=C/[CH:1]=C(/F)[NH:2]O ([1,3] hydrogen shift): broken C1–H3; formed N2–H3; barrier 60.3 ± 0.5 kcal/mol   ΔE = 4.5 ± 0.5 kcal/mol

O/N=C(\F)[CH2:1]C=[O:2] → O/N=C(F)/[CH:1]=C/[OH:2] ([1,3] hydrogen shift): broken C1–H3; formed O2–H3; barrier 64.3 ± 0.5 kcal/mol   ΔE = 2.6 ± 0.5 kcal/mol

F/[C:1](C[CH:3]=[O:4])=N\[OH:2] → F[C@@:1]1(N=[O:2])C[C@H:3]1[OH:4] (rearrangement): broken O2–H5; formed C1–C3, O4–H5; barrier 65.2 ± 0.5 kcal/mol   ΔE = 36.6 ± 0.5 kcal/mol

O/N=C(\F)[CH2:1]C=[O:2] → O/N=C(F)/[CH:1]=C\[OH:2] ([1,3] hydrogen shift): broken C1–H3; formed O2–H3; barrier 67.5 ± 0.5 kcal/mol   ΔE = -2.6 ± 0.5 kcal/mol

O=C[CH2:2]/[C:1](=N/O)[F:3] → O=C[CH:2]=[C:1]=NO.[FH:3] (loss of hydrogen fluoride): broken C1–F3, C2–H4; formed F3–H4; barrier 70.0 ± 0.5 kcal/mol   ΔE = 26.8 ± 0.5 kcal/mol